Lowest calculated barriers found (electronic energies, gas phase; products apart; machine-learned potential)

reaction, barrier, reaction energy (kJ/mol)
C=C=C(N)C(=S)CCC=O>>C=CC(=[NH2+])C(=S)C/C=C\[O-]  155 ± 9  41 ± 9
C=C=C(N)C(=S)CCC=O>>C=CC(=[NH2+])/C([S-])=C/CC=O  156 ± 3  -25 ± 3
C=C=C(N)C(=S)CCC=O>>C=C1C(N)=C2CCC1OS2  164 ± 3  80 ± 3
C=C=C(N)C(=S)CCC=O>>C=C=C(N)C1(S)CC=CO1  196 ± 3  30 ± 3
C=C=C(N)C(=S)CCC=O>>C=C=C(N)C(=S)C/C=C/O  298 ± 3  37 ± 3
C=C=C(N)C(=S)CCC=O>>CC#CN.O=CCC=C=S  304 ± 3  156 ± 3
CN(C(=O)O)C(C)(C)S>>CC(C)=S.CNC(=O)O  183 ± 3  48 ± 3
CN(C(=O)O)C(C)(C)S>>CN1C(C)(C)SC1(O)O  191 ± 3  96 ± 3
CN(C(=O)O)C(C)(C)S>>CC(C)=S.CN=C(O)O  207 ± 3  132 ± 3
CN(C(=O)O)C(C)(C)S>>C=C(C)S.CNC(=O)O  297 ± 3  67 ± 3
CN(C(=O)O)C(C)(C)S>>CC(C)(S)N1CC1(O)O  349 ± 3  174 ± 3